Calculated reactions (electronic energies, gas phase; relative to separate molecules)

C(Cc1ccncc1)=[C:1]=[O:2].[NH3:3] → C(/Cc1ccncc1)=[C:1](\[OH:2])[NH2:3] (addition): broken N3-H4; formed C1-N3, O2-H4; barrier 24.6 ± 0.8 kcal/mol

O=[C:2]=[CH:1]Cc1ccncc1.[NH3:3] → O=[C:2]([CH2:1]Cc1ccncc1)[NH2:3] (addition): broken N3-H4; formed C1-H4, C2-N3; barrier 41.4 ± 0.8 kcal/mol

O=[C:2]=[CH:1]Cc1ccncc1.[NH3:3] → O=[CH:2][CH:1](Cc1ccncc1)[NH2:3] (addition): broken N3-H4; formed C1-N3, C2-H4; barrier 71.9 ± 2.1 kcal/mol

O=C=CC[c:1]1ccnc[cH:2]1.[NH3:3] → O=C=CC[C@@H:1]1C=CN=C[C@H:2]1[NH2:3] (addition): broken N3-H4; formed C1-H4, C2-N3; barrier 73.3 ± 0.8 kcal/mol